Lowest calculated barriers found (gas phase, electronic energies; products apart, ions in contact; closed-shell steps only; from a machine-learned potential)

{
  "reactant": "C[SiH2]NC1CCC1=O",
  "reactions_kcal_mol": [
    {
      "product": "C[SiH2]/N=C/C1(O)CC1",
      "barrier": 36.2,
      "reaction_energy": 11.3,
      "error": 0.6
    },
    {
      "product": "C=C.C[SiH2]NC=C=O",
      "barrier": 46.7,
      "reaction_energy": 33.4,
      "error": 0.6,
      "type": "retro-[2+2] cycloaddition"
    },
    {
      "product": "C[SiH2]NC1(C=O)CC1",
      "barrier": 48.3,
      "reaction_energy": 5.0,
      "error": 0.6
    },
    {
      "product": "C[SiH2]C1CCC(=O)N1",
      "barrier": 51.0,
      "reaction_energy": -17.0,
      "error": 0.6
    },
    {
      "product": "C[SiH2]NC1OC12CC2",
      "barrier": 57.3,
      "reaction_energy": 32.8,
      "error": 0.6
    },
    {
      "product": "C[C@@]12CC[C@@H]1N[SiH2]O2",
      "barrier": 68.1,
      "reaction_energy": -27.2,
      "error": 0.6
    },
    {
      "product": "C[SiH2]NC1=C(O)CC1",
      "barrier": 71.4,
      "reaction_energy": 9.9,
      "error": 0.6
    }
  ]
}
{
  "reactant": "COC#CC(CON)OC",
  "reactions_kcal_mol": [
    {
      "product": "C=O.COC=C=CCON",
      "barrier": 45.5,
      "reaction_energy": 1.2,
      "error": 0.7,
      "type": "loss of formaldehyde"
    }
  ]
}
{
  "reactant": "CCN(CO)C(C)=C=O",
  "reactions_kcal_mol": [
    {
      "product": "C=O.CCNC(C)=C=O",
      "barrier": 42.1,
      "reaction_energy": 18.9,
      "error": 0.6,
      "type": "loss of formaldehyde"
    },
    {
      "product": "CCN1COC(O)=C1C",
      "barrier": 42.8,
      "reaction_energy": -9.8,
      "error": 0.6
    },
    {
      "product": "C=O.CC/N=C(/C)C=O",
      "barrier": 45.2,
      "reaction_energy": 9.2,
      "error": 0.7,
      "type": "loss of formaldehyde"
    },
    {
      "product": "CCN1COC(=O)C1C",
      "barrier": 50.0,
      "reaction_energy": -35.9,
      "error": 0.6
    },
    {
      "product": "C/C(C=O)=N/CO.C=C",
      "barrier": 56.1,
      "reaction_energy": 14.4,
      "error": 0.7,
      "type": "loss of ethylene"
    },
    {
      "product": "C[C@@]12O[C@@H]1CCN2CO",
      "barrier": 57.5,
      "reaction_energy": -11.1,
      "error": 0.6
    }
  ]
}
{
  "reactant": "CC(=O)[NH+]1CC1P(C)C",
  "reactions_kcal_mol": [
    {
      "product": "CC(=O)NC[CH+]P(C)C",
      "barrier": 5.4,
      "reaction_energy": -9.5,
      "error": 0.6,
      "type": "ring opening"
    }
  ]
}
{
  "reactant": "CC(C)=C1CCC1=O",
  "reactions_kcal_mol": [
    {
      "product": "C=C(C)C1=C(O)CC1",
      "barrier": 39.0,
      "reaction_energy": 13.3,
      "error": 0.3,
      "type": "[1,5] hydrogen shift"
    },
    {
      "product": "C=C=C(C)C.C=C=O",
      "barrier": 64.2,
      "reaction_energy": 40.1,
      "error": 0.3,
      "type": "retro-[2+2] cycloaddition"
    },
    {
      "product": "CC(C)=CCC=C=O",
      "barrier": 77.6,
      "reaction_energy": 7.0,
      "error": 0.5
    },
    {
      "product": "CC(C)=C1CC=C1O",
      "barrier": 83.0,
      "reaction_energy": 16.3,
      "error": 0.3
    }
  ]
}
{
  "reactant": "NC1=C(C(O)Cl)C=C=C1",
  "reactions_kcal_mol": [
    {
      "product": "[Cl-].[NH2+]=C1C=C=C/C1=C\\O",
      "barrier": 7.5,
      "reaction_energy": 3.8,
      "error": 2.1,
      "type": "dissociation"
    },
    {
      "product": "Cl.NC1=C(C=O)C=C=C1",
      "barrier": 15.5,
      "reaction_energy": 1.4,
      "error": 2.1,
      "type": "loss of hydrogen chloride"
    },
    {
      "product": "NC1=CC=C[C@@]12O[C@@H]2Cl",
      "barrier": 42.2,
      "reaction_energy": -41.9,
      "error": 2.1
    },
    {
      "product": "Cl.N=C1C=CC=C1C=O",
      "barrier": 43.7,
      "reaction_energy": -51.5,
      "error": 2.1,
      "type": "loss of hydrogen chloride"
    },
    {
      "product": "N=C1C=C=C/C1=C\\Cl.O",
      "barrier": 44.4,
      "reaction_energy": 15.3,
      "error": 2.1,
      "type": "loss of water"
    },
    {
      "product": "NC1=C=CC=C1C(O)Cl",
      "barrier": 58.1,
      "reaction_energy": 0.6,
      "error": 2.1,
      "type": "[1,5] hydrogen shift"
    },
    {
      "product": "NC1=CC=C/C1=C(/O)Cl",
      "barrier": 65.4,
      "reaction_energy": -66.1,
      "error": 2.1,
      "type": "[1,5] hydrogen shift"
    }
  ]
}